CC(=O)C1=CC1 with 5 partners: lowest computed barriers found (gas phase, electronic energies; relative to the pair in contact; products in contact; ±0.5 kcal/mol)

| partner | products | barrier (kcal/mol) | reaction energy (kcal/mol) |
|---|---|---|---|
| chloride | C/C([O-])=C1\CC1Cl | 6.8 | 4.9 |
| methanethiolate | CSC1(C(C)=O)[CH-]C1 | 8.3 | -3.7 |
| methaniminium | CC1=C2CC2[NH2+]CO1 | 19.3 | -13.9 |
| bromide | CC([O-])=C=CCBr | 27.7 | 12.5 |
| methoxymethyl cation | C/[O+]=C(\C)C1=CC1.C=O | 48.1 | -7.0 |